Lowest calculated barriers found (electronic energies, gas phase; relative to the pair in contact; products in contact; from a machine-learned potential)

{"reactant": "C1CC(C2CS2)C1.C=C[O-]", "reactions_kcal_mol": [{"product": "C=COCC([S-])C1CCC1", "barrier": 6.7, "reaction_energy": -14.5, "error": 0.7}, {"product": "C=COC(C[S-])C1CCC1", "barrier": 10.5, "reaction_energy": -12.4, "error": 0.7}, {"product": "C=C([S-])C1CCC1.C=CO", "barrier": 37.2, "reaction_energy": -20.8, "error": 0.7}]}

---

{"reactant": "C1CS1.C=C[O-]", "reactions_kcal_mol": [{"product": "C=COCC[S-]", "barrier": 8.1, "reaction_energy": -13.4, "error": 0.4}, {"product": "O=CCCC[S-]", "barrier": 9.6, "reaction_energy": -32.1, "error": 0.5}, {"product": "C=CO.C=C[S-]", "barrier": 36.1, "reaction_energy": -20.7, "error": 0.4}]}

---

{"reactant": "FC1CS1.[C-]#N", "reactions_kcal_mol": [{"product": "N#CCC(F)[S-]", "barrier": 8.3, "reaction_energy": -35.6, "error": 0.4}, {"product": "N#CC(F)C[S-]", "barrier": 13.8, "reaction_energy": -25.5, "error": 0.5}, {"product": "F.N#C[C-]1CS1", "barrier": 43.3, "reaction_energy": -15.7, "error": 0.4}]}

---

{"reactant": "O=CC1CS1.[BH4-]", "reactions_kcal_mol": [{"product": "B.O=CCC[S-]", "barrier": 12.8, "reaction_energy": 0.6, "error": 0.4}, {"product": "C=CC=O.[BH3-]S", "barrier": 14.5, "reaction_energy": -26.1, "error": 0.4}]}

---

{"reactant": "CN(C)C1CS1.C[O-]", "reactions_kcal_mol": [{"product": "COCC([S-])N(C)C", "barrier": 2.0, "reaction_energy": -33.1, "error": 0.6}, {"product": "CN(C)[C-]1CS1.CO", "barrier": 6.2, "reaction_energy": 4.8, "error": 0.6, "type": "hydrogen transfer between molecules"}, {"product": "CN(C)C1[CH-]S1.CO", "barrier": 7.4, "reaction_energy": 6.2, "error": 0.6, "type": "hydrogen transfer between molecules"}]}

---

{"reactant": "C=[O+]C.N#CCC1CS1", "reactions_kcal_mol": [{"product": "C=O.C[N+]#CCC1CS1", "barrier": 47.5, "reaction_energy": -14.2, "error": 0.7, "type": "substitution at carbon"}]}

---

{"reactant": "C1CS1.[Cl-]", "reactions_kcal_mol": [{"product": "C=CS.[Cl-]", "barrier": 52.1, "reaction_energy": -4.5, "error": 2.0}, {"product": "C1=CS1.[Cl-].[H][H]", "barrier": 97.8, "reaction_energy": 61.8, "error": 0.4, "type": "loss of hydrogen"}]}

---

{"reactant": "C1O[C@H]1[C@H]1CS1.C[O-]", "reactions_kcal_mol": [{"product": "CO.[CH-]1S[C@H]1[C@H]1CO1", "barrier": 6.0, "reaction_energy": 4.7, "error": 0.6, "type": "hydrogen transfer between molecules"}, {"product": "C1S[C-]1C1CO1.CO", "barrier": 7.9, "reaction_energy": 6.2, "error": 0.6, "type": "hydrogen transfer between molecules"}, {"product": "CO[C@@H](C[S-])[C@H]1CO1", "barrier": 8.0, "reaction_energy": -29.9, "error": 0.6}, {"product": "C=CC1CO1.CO[S-]", "barrier": 14.6, "reaction_energy": 3.9, "error": 0.6}, {"product": "CO[C@H](C[O-])[C@H]1CS1", "barrier": 36.6, "reaction_energy": -20.7, "error": 0.6}, {"product": "COCO/C=C\\C[S-]", "barrier": 45.7, "reaction_energy": -36.9, "error": 0.6}]}

---

{"reactant": "COCC1CS1.[Cl-]", "reactions_kcal_mol": [{"product": "COCC(Cl)C[S-]", "barrier": 25.7, "reaction_energy": 10.0, "error": 0.5}, {"product": "CO/C=C/C[S-].Cl", "barrier": 33.1, "reaction_energy": 25.1, "error": 0.5}, {"product": "CCl.[O-]CC1CS1", "barrier": 44.7, "reaction_energy": 40.1, "error": 0.5, "type": "substitution at carbon"}]}

---

{"reactant": "CC(=O)OC1CS1.[OH-]", "reactions_kcal_mol": [{"product": "CC(=O)O.O=CC[S-]", "barrier": 1.9, "reaction_energy": -36.1, "error": 0.6}, {"product": "CC(=O)OC([S-])CO", "barrier": 5.8, "reaction_energy": -43.3, "error": 0.6}]}

---

{"reactant": "COC(=O)C1CS1.[Cl-]", "reactions_kcal_mol": [{"product": "C=CC(=O)OC.[S-]Cl", "barrier": 17.8, "reaction_energy": 17.2, "error": 0.6}, {"product": "C=C(S)C(=O)OC.[Cl-]", "barrier": 41.9, "reaction_energy": -9.6, "error": 2.1}]}

---

{"reactant": "C[S-].ClCC1CS1", "reactions_kcal_mol": [{"product": "C=CCSSC.[Cl-]", "barrier": 8.1, "reaction_energy": -32.8, "error": 0.5}, {"product": "CSCC([S-])CCl", "barrier": 9.9, "reaction_energy": -22.7, "error": 0.5}, {"product": "CSC(C[S-])CCl", "barrier": 10.5, "reaction_energy": -17.2, "error": 0.5}, {"product": "C=CCCl.CS[S-]", "barrier": 13.1, "reaction_energy": -8.1, "error": 0.5}]}